Calculated barriers (electronic energies, gas phase; relative to separate molecules)

reaction, barrier (kJ/mol)
C=NC(CC)N(CO)N=C -> C=NC(CC)/N=N/C.C=O | 190 ± 3
C=NC(CC)N(CO)N=C -> C=NNC(CC)N=C.C=O | 193 ± 3
C=C1[C@H](C)[C@@](C)(C(=O)F)[C@@H]1O -> C=C(C=O)C(C)/C(C)=C(/O)F | 179 ± 3
C=C1[C@H](C)[C@@](C)(C(=O)F)[C@@H]1O -> C=C(C(=O)F)C(O)/C(C)=C/C | 207 ± 3
C=C1[C@H](C)[C@@](C)(C(=O)F)[C@@H]1O -> C/C=C(\C)C(=O)F.C=C=CO | 222 ± 3
C=C1[C@H](C)[C@@](C)(C(=O)F)[C@@H]1O -> C=C[C@H](C)[C@](C)(C=O)C(=O)F | 340 ± 3
CN(C(=S)CF)N1C=C1 -> C/N=C(\CF)SC1C=N1 | 53 ± 3
CN(C(=S)CF)N1C=C1 -> C/N=C(/CF)SC1C=N1 | 72 ± 3
CN(C(=S)CF)N1C=C1 -> C1=NC1.C=NC(=S)CF | 118 ± 3
CN(C(=S)CF)N1C=C1 -> CN(C(=S)CF)C1C=N1 | 137 ± 3
C=CC(=C\C)/C(F)=C/N -> CC1CC=C1/C(F)=C/N | 190 ± 3
CC(=O)C(=S)C[C@H]1[C@H]2C(=O)N12 -> C/C([O-])=C1/CC(N=C=O)C=[S+]1 | 29 ± 3
CC(=O)C(=S)C[C@H]1[C@H]2C(=O)N12 -> CC(=O)C(=S)C/C=C\N=C=O | 101 ± 3
CC(=O)C(=S)C[C@H]1[C@H]2C(=O)N12 -> CC(=O)C(=S)CC1C=NC1=O | 217 ± 9
C=C(F)C(=S)Cl.CN1SS1 -> CN1SCC(F)(C(=S)Cl)S1 | 96 ± 9
C=NC1=C(N)OC1CO -> C=N/C(=C/CO)C(N)=O | 89 ± 3
C=NC1=C(N)OC1CO -> C/N=C1\C(=N)OC1CO | 144 ± 3
C=NC1=C(N)OC1CO -> C=NC(=C=N)C(O)CO | 307 ± 3
NC1=C2COP(N1)OC2 -> C=C1COP([O-])[NH+]=C1N | 13 ± 3
NC1=C2COP(N1)OC2 -> N=C1NP2OCC1CO2 | 103 ± 3
NC1=C2COP(N1)OC2 -> NC1NP2OC=C1CO2 | 255 ± 3